Isomers, calculated energies in kJ/mol (gas phase, no zero-point energy; best shapes found; ±2 kJ/mol)

isomer,energy
CC1C([O-])=N[N+]1=O,0
CC1=C([O-])N[N+]1=O,31
C=C1C(=O)NN1O,48

---

isomer,energy
Br[C@@H]1CC[C@@H]2CON1O2,0
C=CCCC(Br)ON=O,8
Br[C@@H]1CC[C@H]2CON1O2,17
C=CCCC(Br)[N+](=O)[O-],22
C=CCC/C(Br)=[N+](\[O-])O,74

---

isomer,energy
N=CCCC(F)Cl,0
CCC(F)(Cl)C=N,2
N[C@@H]1CC[C@]1(F)Cl,17
C=CC(F)(Cl)CN,22
NC(F)C1(Cl)CC1,27
N[C@@H]1C[C@H](Cl)[C@@H]1F,43

---

isomer,energy
FC(F)(F)CCBr,0
CC(Br)C(F)(F)F,6
CC(F)(F)C(F)Br,51
CC(F)C(F)(F)Br,62